Lowest calculated barriers found (electronic energies, gas phase; reactants and products apart; closed-shell steps only)

{
  "reactant": "CNC(NO)NCN(C)C",
  "reactions_kcal_mol": [
    {
      "product": "CNC(NCN(C)C)[NH2+][O-]",
      "barrier": 64.0,
      "reaction_energy": 17.4,
      "error": 0.7
    },
    {
      "product": "C/N=C/NO.CN(C)CN",
      "barrier": 66.4,
      "reaction_energy": 11.1,
      "error": 0.7
    },
    {
      "product": "CNC(=N)NCN(C)C.O",
      "barrier": 69.2,
      "reaction_energy": -42.0,
      "error": 0.7,
      "type": "loss of water"
    },
    {
      "product": "C=NC.[CH2-][NH2+]C(NC)NO",
      "barrier": 92.6,
      "reaction_energy": 77.1,
      "error": 0.7
    }
  ]
}

{
  "reactant": "NOC(O)(F)CO",
  "reactions_kcal_mol": [
    {
      "product": "F.NOC(=O)CO",
      "barrier": 39.0,
      "reaction_energy": 2.9,
      "error": 0.5,
      "type": "loss of hydrogen fluoride"
    },
    {
      "product": "NO.O=C(F)CO",
      "barrier": 45.7,
      "reaction_energy": 11.3,
      "error": 0.5
    },
    {
      "product": "F.NO/C(O)=C/O",
      "barrier": 50.0,
      "reaction_energy": 30.6,
      "error": 0.5,
      "type": "loss of hydrogen fluoride"
    },
    {
      "product": "[O-][NH2+]C(O)(F)CO",
      "barrier": 73.6,
      "reaction_energy": 15.2,
      "error": 2.1,
      "type": "[1,2] shift of a group"
    },
    {
      "product": "NO/C(F)=C/O.O",
      "barrier": 82.4,
      "reaction_energy": 32.8,
      "error": 0.5,
      "type": "loss of water"
    }
  ]
}

{
  "reactant": "CC(C(F)=S)C(O)O",
  "reactions_kcal_mol": [
    {
      "product": "C/C=C(\\F)S.O=CO",
      "barrier": 30.9,
      "reaction_energy": 11.1,
      "error": 0.6,
      "type": "loss of formic acid"
    },
    {
      "product": "C/C=C(/F)S.O=CO",
      "barrier": 32.8,
      "reaction_energy": 10.8,
      "error": 0.6,
      "type": "loss of formic acid"
    },
    {
      "product": "CC(C=O)C(F)=S.O",
      "barrier": 46.5,
      "reaction_energy": 11.7,
      "error": 0.6,
      "type": "loss of water"
    },
    {
      "product": "C/C(=C\\O)C(F)=S.O",
      "barrier": 60.0,
      "reaction_energy": 10.4,
      "error": 0.6,
      "type": "loss of water"
    },
    {
      "product": "CC(=C=S)C(O)O.F",
      "barrier": 62.7,
      "reaction_energy": 20.7,
      "error": 0.6,
      "type": "loss of hydrogen fluoride"
    },
    {
      "product": "C/C(=C/O)C(F)=S.O",
      "barrier": 63.4,
      "reaction_energy": 9.7,
      "error": 0.6,
      "type": "loss of water"
    },
    {
      "product": "C/C(=C(\\F)S)C(O)O",
      "barrier": 65.0,
      "reaction_energy": 9.4,
      "error": 0.6,
      "type": "[1,3] hydrogen shift"
    }
  ]
}

{
  "reactant": "C#CC/N=C(/[O-])F",
  "reactions_kcal_mol": [
    {
      "product": "O=C=NC/[C-]=C\\F",
      "barrier": 30.4,
      "reaction_energy": 23.2,
      "error": 0.5,
      "type": "[1,5] shift of a group"
    }
  ]
}

{
  "reactant": "COC1(F)NCS1",
  "reactions_kcal_mol": [
    {
      "product": "CO/C(F)=[NH+]/C[S-]",
      "barrier": 33.0,
      "reaction_energy": 28.4,
      "error": 0.5,
      "type": "ring opening"
    },
    {
      "product": "COC1=NCS1.F",
      "barrier": 34.3,
      "reaction_energy": 6.1,
      "error": 0.5,
      "type": "loss of hydrogen fluoride"
    },
    {
      "product": "C=[NH+]C(F)([S-])OC",
      "barrier": 34.5,
      "reaction_energy": 21.6,
      "error": 0.5,
      "type": "ring opening"
    },
    {
      "product": "CO.FC1=NCS1",
      "barrier": 61.2,
      "reaction_energy": 18.6,
      "error": 0.5,
      "type": "loss of methanol"
    }
  ]
}

{
  "reactant": "CC12N=C1N2",
  "reactions_kcal_mol": [
    {
      "product": "[C-]#[N+]C(C)=N",
      "barrier": 0.5,
      "reaction_energy": -53.9,
      "error": 0.4
    },
    {
      "product": "CC#N.[C-]#[NH+]",
      "barrier": 24.1,
      "reaction_energy": -49.3,
      "error": 0.4
    }
  ]
}

{
  "reactant": "C1=NOC[SiH2]1",
  "reactions_kcal_mol": [
    {
      "product": "C#N.C1O[SiH2]1",
      "barrier": 47.6,
      "reaction_energy": -14.2,
      "error": 0.3,
      "type": "loss of hydrogen cyanide"
    },
    {
      "product": "O=NC1C[SiH2]1",
      "barrier": 55.0,
      "reaction_energy": 27.9,
      "error": 2.0,
      "type": "[1,3] shift of a group"
    },
    {
      "product": "C=O.N=C=[SiH2]",
      "barrier": 66.5,
      "reaction_energy": 25.3,
      "error": 0.4,
      "type": "loss of formaldehyde"
    },
    {
      "product": "C/[SiH]=C\\N=O",
      "barrier": 71.8,
      "reaction_energy": 26.5,
      "error": 0.4
    },
    {
      "product": "[C-]#[N+]OC[SiH3]",
      "barrier": 76.6,
      "reaction_energy": 43.8,
      "error": 0.3
    }
  ]
}

{
  "reactant": "C=C1SPS1.FC1=CN=CC1",
  "reactions_kcal_mol": [
    {
      "product": "F[C@@]12C=N[C@@H](CC13SPS3)C2",
      "barrier": 16.8,
      "reaction_energy": -34.1,
      "error": 0.8,
      "type": "[4+2] cycloaddition"
    },
    {
      "product": "F[C@@]12C=N[C@@H](C1)C1(C2)SPS1",
      "barrier": 19.9,
      "reaction_energy": -33.9,
      "error": 0.8,
      "type": "[4+2] cycloaddition"
    },
    {
      "product": "FC1=CC=NC1CC1SPS1",
      "barrier": 34.2,
      "reaction_energy": -27.9,
      "error": 0.8,
      "type": "addition"
    }
  ]
}